Isomers by computed energy, kcal/mol (gas phase, no zero-point energy; best shapes found; machine-learned potential, ±0.6 kcal/mol)

C/C=C/C(SC)C(O)O < C/C=C/[C@H](S)[C@H](O)OC < CC/C=C(\S)C(O)OC
0.0, 10.2, 10.5